Computed reactions and their energies (electronic energies, gas phase; from a machine-learned potential, ±3 kJ/mol)

reaction, reaction energy (kJ/mol)
CS(=O)(=O)CBC1CCC1 >> CS(=O)(=O)CB1CCCC1  -131
CS(=O)(=O)CBC1CCC1 >> CS(=O)(O)=CBC1CCC1  +105
CS(=O)(=O)CBC1CCC1 >> C=S(=O)(O)CBC1CCC1  +194